Ring opening, calculated (gas phase, no zero-point energy)

reaction energy in kcal/mol
CC1=C=C(O)C(C)=NC1 → C=N/C(C)=C(/O)C#CC: -0.3 ± 0.6
CC1=C(C)C(CO)=NCC1 → C=N/C(CO)=C(/C)C(=C)C: 31.5 ± 0.7
C=C(C)[C@]1(C)N=C[C@@H]1C → C=C(C)/C(C)=N\C=C\C: -6.9 ± 0.6
C[C@]1(C#N)C[C@@H]2CC=C21 → C=CC1=CCC1(C)C#N: -33.5 ± 0.6
N#CN1C=C2O[C@H]2[C@H]1N → N#C[N+]1=CC([O-])=CC1N: -43.1 ± 2.1